Isomers, calculated energies in kJ/mol (electronic energies, gas phase; best shapes found)

| isomer | energy |
|---|---|
| C=C/C(Cl)=C/SC | 0 |
| CSC1CC=C1Cl | 41 ± 2 |
| CS[C@@]12C[C@@H]1[C@H]2Cl | 119 ± 2 |
| CS[C@@H]1[C@@H]2C[C@]12Cl | 132 ± 2 |

---

| isomer | energy |
|---|---|
| CC1CC(Cl)=C(Br)C1 | 0 |
| C=CC/C(Br)=C(\C)Cl | 82 ± 2 |
| C=C(Cl)[C@@]1(Br)C[C@H]1C | 104 ± 2 |

---

| isomer | energy |
|---|---|
| CC(CN)/C(O)=C/C=O | 0 |
| CC(CN)C(=O)CC=O | 17 ± 3 |
| CC(CN)C(=O)/C=C/O | 28 ± 3 |
| C/C(CN)=C(/O)CC=O | 41 ± 3 |
| C/C(CN)=C1\CC(O)O1 | 103 ± 3 |

---

| isomer | energy |
|---|---|
| CC[C@@]1(CO)CNC[C@@H]1C | 0 |
| C=NC[C@H](C)[C@H](CC)CO | 68 ± 3 |
| CCC1(CO)C[NH2+]C[C-]1C | 304 ± 3 |

---

| isomer | energy |
|---|---|
| BC/C=C(/C)CCN | 0 |
| B[C@@H]1C[C@]1(C)CCN | 3 ± 2 |
| B=CCC(C)CCN | 70 ± 2 |

---

| isomer | energy |
|---|---|
| CO/C=C/C(C)=O | 0 |
| COC1CC(=O)C1 | 44 ± 1 |
| C=C(O)/C=C/OC | 51 ± 1 |
| C/C(O)=C/C1CO1 | 58 ± 1 |
| COC1C=C(C)O1 | 107 ± 1 |
| COC=C=C(C)O | 117 ± 1 |
| COCC1CC1=O | 141 ± 1 |